Calculated reactions and barriers (gas phase, electronic energies; relative to the pair in contact; products in contact; ±0.8 kcal/mol)

CC(Br)O[C:1](F)(F)[F:2].C[O+]=[CH2:3] → CC(Br)[O+]=[C:1](F)F.CO[CH2:3][F:2] (halogen transfer): broken C1–F2; formed F2–C3; activation energy 22.5 kcal/mol; ΔE +18.5 kcal/mol

C=[O+:2][CH3:3].CC(Br)[O:1]C(F)(F)F → C=[O:2].CC(Br)[O+:1](C(F)(F)F)[CH3:3] (substitution at carbon): broken O2–C3; formed O1–C3; activation energy 58.9 kcal/mol; ΔE +23.2 kcal/mol

C=[O+:3][CH3:4].CC(Br)O[C:1](F)(F)[F:2] → C=[O:3].CC(Br)[O+]=[C:1](F)F.[F:2][CH3:4] (loss of fluoromethane): broken C1–F2, O3–C4; formed F2–C4; activation energy 62.7 kcal/mol; ΔE +25.8 kcal/mol

C=C[O-:3].COCC[CH2:1][Br:2] → C=C[O:3][CH2:1]CCOC.[Br-:2] (substitution at carbon): broken C1–Br2; formed C1–O3; activation energy 10.6 kcal/mol; ΔE -29.2 kcal/mol

C=C[O-:4].COC[CH2:1][CH2:2][Br:3] → C=C[OH:4].COC[CH:1]=[CH2:2].[Br-:3] (loss of bromide): broken C1–H5, C2–Br3; formed H5–O4; activation energy 16.2 kcal/mol; ΔE -24.9 kcal/mol

COC[CH2:1][CH2:2][Br:3].[O-]C=[CH2:4] → COC[CH:1]=[CH2:2].O=C[CH3:4].[Br-:3] (loss of bromide): broken C1–H5, C2–Br3; formed H5–C4; activation energy 23.0 kcal/mol; ΔE -29.4 kcal/mol

BrCCC[O:1][CH3:2].C=C[O-:3] → BrCCC[O-:1].C=C[O:3][CH3:2] (substitution at carbon): broken O1–C2; formed C2–O3; activation energy 72.2 kcal/mol; ΔE +20.0 kcal/mol